Calculated reactions, lowest barriers found (gas phase, no zero-point energy; reactants and products apart)

reaction, barrier, reaction energy (kcal/mol)
C/C=C1/OCC1=C=C(N)NF>>C/C=C1/OC/C1=C(\F)C(=N)N  31.1 ± 2.1  -67.7 ± 0.8
C/C=C1/OCC1=C=C(N)NF>>C/C=C1/OC/C1=C\C(=N)NF  47.6 ± 0.8  -21.2 ± 0.8
C/C=C1/OCC1=C=C(N)NF>>C/C=C1/OCC1=C=C([NH3+])[N-]F  51.9 ± 0.8  35.5 ± 0.8
C/C=C1/OCC1=C=C(N)NF>>C/C=C1/OCC1=C=C([NH-])[NH2+]F  56.8 ± 0.8  47.7 ± 0.8
C/C=C1/OCC1=C=C(N)NF>>C/C=C(\C#C/C(N)=N\F)OC  66.2 ± 0.8  -15.1 ± 0.8
C=C(C)C(Br)C(C)C>>C/C(=C/C(C)C)CBr  49.2 ± 2.1  1.2 ± 0.6
C=C(C)C(Br)C(C)C>>Br.C=C(C)C=C(C)C  52.9 ± 0.6  19.4 ± 0.6
C=C(C)C(Br)C(C)C>>C=CC.CC(C)=CBr  61.9 ± 0.6  26.2 ± 0.6
C=C(C)C(Br)C(C)C>>C=C(C)[C@H](C)[C@H](C)Br  66.2 ± 0.6  1.7 ± 0.6
C=C(C)C(Br)C(C)C>>C[C@H]1CC[C@H](C)C1Br  110.5 ± 0.6  -13.1 ± 0.6
CSC#CCO.NC#CON>>CSC1=C(CO)C(ON)=[C-][NH2+]1  18.9 ± 0.8  -32.6 ± 0.8
C/C(Cl)=N/N(BN)NO>>CC(Cl)/N=[N+](/BN)N[O-]  37.6 ± 0.7  20.5 ± 0.6
C/C(Cl)=N/N(BN)NO>>C/C(Cl)=N/NBN.N=O  55.2 ± 0.6  13.8 ± 0.6
C/C(Cl)=N/N(BN)NO>>CC1(Cl)NN(BN)NO1  66.7 ± 0.6  -4.5 ± 0.6
C/C(Cl)=N/N(BN)NO>>C=C(Cl)NN(BN)NO  68.1 ± 0.6  10.8 ± 0.6